Easiest calculated reactions found for CC(=O)O[SiH2]Cl, by partner (gas phase, no zero-point energy; reactants and products apart; closed-shell steps only; ±0.03 eV)

methylborane: CBO[SiH2]Cl.CC=O, barrier 0.54 eV, ΔE -1.31 eV
dimethylborane: BC.CC(=O)O[SiH](C)Cl, barrier 0.69 eV, ΔE -0.05 eV
boron trifluoride: CC(=O)OB(F)F.F[SiH2]Cl, barrier 0.72 eV, ΔE 0.00 eV
methanol: CO[SiH2]OC(C)=O.Cl, barrier 0.73 eV, ΔE -0.15 eV
ozone: CC(=O)O[SiH](Cl)OOO, barrier 0.74 eV, ΔE -3.46 eV
hydroxyborane: CC(OBO)O[SiH2]Cl, barrier 0.83 eV, ΔE -1.67 eV
1,3-butadiene: C/C=C\C[SiH](Cl)OC(C)=O, barrier 1.12 eV, ΔE -1.48 eV
methanethiol: CS[SiH2]OC(C)=O.Cl, barrier 1.14 eV, ΔE 0.39 eV
trimethylamine: CC=O.C[N+](C)(C)[SiH]([O-])Cl, barrier 1.17 eV, ΔE 0.18 eV
isoprene: CC(=O)O[SiH](Cl)CC=C(C)C, barrier 1.24 eV, ΔE -1.48 eV
water: CC(=O)O[SiH](O)Cl.[H][H], barrier 1.32 eV, ΔE -1.05 eV
formic acid: CC(=O)O[SiH](Cl)OCO, barrier 1.37 eV, ΔE -1.57 eV
N,N-dimethylvinylamine: C=C(O[SiH2]Cl)OC(C)N(C)C, barrier 1.39 eV, ΔE 0.29 eV
hydrogen bromide: CC(=O)O[SiH](Cl)Br.[H][H], barrier 1.40 eV, ΔE -0.79 eV
hydrogen cyanide: CC(=O)O/C=N\[SiH2]Cl, barrier 1.41 eV, ΔE 0.23 eV
phenol: C[C@@](O)(O[SiH2]Cl)[C@H]1C=CC=CC1=O, barrier 1.48 eV, ΔE 0.62 eV
furan: C[C@@]1(O[SiH2]Cl)O[C@@H]2C=C[C@H]1O2, barrier 1.54 eV, ΔE 0.71 eV
imidazole: CC(=O)O[Si@@H](Cl)[C@@H]1N=CCN1, barrier 1.55 eV, ΔE -0.08 eV
pyridine: CC(=O)O[Si@@H](Cl)[C@@H]1C=CCN=C1, barrier 1.77 eV, ΔE -0.05 eV
phosphine: CC(O)(P)O[SiH2]Cl, barrier 2.40 eV, ΔE 0.14 eV
hydrazine: C.NNC(=O)O[SiH2]Cl, barrier 3.24 eV, ΔE -0.58 eV